Lowest calculated barriers found (electronic energies, gas phase)

S=C1[C@@H](Cl)[C@H]2O[C@@H]12

| product | barrier (kcal/mol) | reaction energy (kcal/mol) | kind |
|---|---|---|---|
| [S-]C1=C[O+]=CC1Cl | 23.6 ± 2.1 | -0.7 ± 2.1 | ring opening |
| O=C/C=C1/SC1Cl | 43.4 ± 2.1 | -25.0 ± 0.5 |  |
| O=CC1S/C1=C\Cl | 46.6 ± 0.5 | -23.9 ± 0.5 |  |
| O=C[C@@H]1C(=S)[C@H]1Cl | 56.1 ± 2.1 | -10.9 ± 0.5 |  |